Computed reactions, easiest found (gas phase, electronic energies; relative to separate molecules; products apart, ions in contact; closed-shell steps only)

**CCC([SiH3])=S**
- CCC(=[SiH2])S: ΔE 18.4 ± 0.4 kcal/mol, Ea = 52.3 ± 0.3 kcal/mol
- C/C=C/S[SiH3]: ΔE -14.2 ± 0.3 kcal/mol, Ea = 52.5 ± 0.4 kcal/mol
- CCC1[SiH2]S1: ΔE -18.9 ± 0.3 kcal/mol, Ea = 53.3 ± 0.4 kcal/mol
- C=C(C)S[SiH3]: ΔE -14.9 ± 0.3 kcal/mol, Ea = 63.2 ± 0.3 kcal/mol

* * *

**CCC(C)(CC=O)C(C)C**
- C=C(CC)C(C)C.C=CO: ΔE 28.7 ± 0.4 kcal/mol, Ea = 60.9 ± 0.4 kcal/mol
- C/C=C(/C)C(C)C.C=CO: ΔE 29.9 ± 0.4 kcal/mol, Ea = 61.2 ± 0.4 kcal/mol
- C=CO.CCC(C)=C(C)C: ΔE 27.5 ± 0.4 kcal/mol, Ea = 63.4 ± 0.4 kcal/mol
- CC/C(C)=C/C=O.CCC: ΔE 15.8 ± 0.4 kcal/mol, Ea = 91.7 ± 0.4 kcal/mol

* * *

**NC1=CCSN1.O=COC1CC1**
- NC1=NSC[C@@H]1[C@H](O)OC1CC1: ΔE -20.6 ± 0.8 kcal/mol, Ea = 19.7 ± 0.8 kcal/mol
- N[C@@]1([C@@H](O)OC2CC2)C=CSN1: ΔE -2.0 ± 0.8 kcal/mol, Ea = 50.7 ± 0.9 kcal/mol
- NC1=NSCC1OCOC1CC1: ΔE -4.6 ± 0.8 kcal/mol, Ea = 53.3 ± 0.9 kcal/mol

* * *

**CP(S)C(C)(C)Cl**
- CP(Cl)C(C)(C)S: ΔE -4.0 ± 0.5 kcal/mol, Ea = 36.5 ± 0.5 kcal/mol
- CC(C)(C)P(S)Cl: ΔE -14.2 ± 0.5 kcal/mol, Ea = 54.4 ± 0.5 kcal/mol
- CC(C)Cl.CP=S: ΔE 18.9 ± 0.5 kcal/mol, Ea = 65.9 ± 0.5 kcal/mol
- CC(CCl)P(C)S: ΔE 3.7 ± 0.5 kcal/mol, Ea = 69.1 ± 0.5 kcal/mol
- C=PC(C)(C)Cl.S: ΔE 41.4 ± 0.5 kcal/mol, Ea = 71.7 ± 0.5 kcal/mol

* * *

**CCC/C=C/C(O)O**
- CCC/C=C/C=O.O: ΔE 5.8 ± 0.3 kcal/mol, Ea = 46.0 ± 0.3 kcal/mol
- C=CCCC.O=CO: ΔE 1.7 ± 0.3 kcal/mol, Ea = 77.7 ± 0.3 kcal/mol

* * *

**CN=C=C(F)C1(C)CCC1**
- C=CC/C(C)=C(F)\C=N\C: ΔE -17.9 ± 0.7 kcal/mol, Ea = 51.7 ± 2.1 kcal/mol
- C/N=C/[C@@]1(F)[C@H]2CC[C@]21C: ΔE -3.0 ± 0.7 kcal/mol, Ea = 57.9 ± 2.1 kcal/mol
- C/N=C1\CCCC(C)=C1F: ΔE -42.4 ± 0.7 kcal/mol, Ea = 62.1 ± 0.8 kcal/mol
- C[NH+]1[C-]=C(F)C2(CCC2)C1: ΔE 30.4 ± 0.7 kcal/mol, Ea = 63.2 ± 2.1 kcal/mol

* * *

**C/N=C1\CC=CC1SN**
- C/N=C1\C[C@@H]2C[C@H]1SN2: ΔE -3.5 ± 0.6 kcal/mol, Ea = 87.1 ± 0.6 kcal/mol

* * *

**C=C[C@@H](OCC)[C@H](C)S**
- C/C=C/C(C)S.CC=O: ΔE 3.4 ± 0.6 kcal/mol, Ea = 46.5 ± 0.6 kcal/mol
- C=CCOCC.CC=S: ΔE 26.0 ± 0.6 kcal/mol, Ea = 103.8 ± 0.6 kcal/mol

* * *

**CBNOC(C)(C)N**
- CBNO.CC(C)=N: ΔE 18.1 ± 0.6 kcal/mol, Ea = 47.6 ± 0.6 kcal/mol
- C=C(C)N.CBNO: ΔE 22.0 ± 0.6 kcal/mol, Ea = 50.9 ± 0.6 kcal/mol
- CBN[O-].CC(C)=[NH2+]: ΔE 64.1 ± 2.1 kcal/mol, Ea = 70.0 ± 2.1 kcal/mol
- CB=N.CC(C)(N)O: ΔE -21.1 ± 0.6 kcal/mol, Ea = 76.9 ± 0.6 kcal/mol
- C=C(C)ONBC.N: ΔE 20.9 ± 0.6 kcal/mol, Ea = 79.5 ± 0.6 kcal/mol
- C.CBNOC(C)=N: ΔE 9.7 ± 0.6 kcal/mol, Ea = 92.4 ± 2.1 kcal/mol

* * *

**CCC1=C(CC=O)CNO1**
- C=C1CNO/C1=C\C.C=O: ΔE 30.9 ± 0.7 kcal/mol, Ea = 66.5 ± 0.7 kcal/mol

* * *

**C=C(CN)N=C=CC**
- C#CCN.CCC#N: ΔE 8.4 ± 0.6 kcal/mol, Ea = 50.7 ± 0.6 kcal/mol
- C=C[C]/N=C(\C)CN: ΔE 20.5 ± 0.6 kcal/mol, Ea = 60.5 ± 0.6 kcal/mol
- C=C=N/C=C/C.C=N: ΔE 22.4 ± 0.6 kcal/mol, Ea = 60.6 ± 0.6 kcal/mol
- C#C/N=C(\CC)CN: ΔE 6.2 ± 0.6 kcal/mol, Ea = 86.7 ± 0.6 kcal/mol

* * *

**C1=CCC=NN=1.CSC1(F)CO1**
- CSC([O-])(F)C[N+]1=C=CCC=N1: ΔE -5.0 ± 0.8 kcal/mol, Ea = 36.9 ± 0.8 kcal/mol